Loss of hydrogen: 6 computed examples (gas phase, no zero-point energy; products apart; closed-shell steps only; ±2 kJ/mol)

barrier, reaction energy in kJ/mol
OC1C=NCN=C1>>[C-]#[N+]C/N=C\C=O.[H][H]  360  230
CNCC(C)(S)Br>>CN[C@H]1S[C@@]1(C)Br.[H][H]  261  127
[BH3-][O+]1CC1CO>>[BH3-][O+]1CC1C=O.[H][H]  414  127
CC(C)(C)C(N)O>>CC(C)(C)C(N)=O.[H][H]  320  35
OC1=NSCN1>>Oc1ns[c-][nH+]1.[H][H]  323  161
C=NC([SiH3])CCC>>C=NC1CCC[SiH2]1.[H][H]  346  57